Computed reactant, transition state and product (gas phase, no zero-point energy; machine-learned potential, ±0.6 kcal/mol)

C/C=C/CC(C)(N)PC=O → C[C@H]1CC[C@@](C)(N)P=CO1

Start (Å)
C 2.319 -1.860 1.827
C 1.830 -0.854 0.834
C 0.803 -1.050 0.006
C 0.322 -0.023 -0.968
C -1.173 0.313 -0.878
C -1.474 1.503 -1.789
N -1.937 -0.893 -1.222
P -1.764 0.727 0.847
C -0.405 1.784 1.497
O 0.234 2.582 0.848
H 2.294 -1.453 2.839
H 3.352 -2.144 1.625
H 1.707 -2.761 1.805
H 2.354 0.096 0.799
H 0.264 -1.991 0.035
H 0.491 -0.375 -1.994
H 0.896 0.895 -0.850
H -2.544 1.713 -1.812
H -1.147 1.268 -2.804
H -0.947 2.395 -1.453
H -2.925 -0.673 -1.292
H -1.647 -1.220 -2.138
H -1.334 -0.428 1.528
H -0.241 1.689 2.587

Saddle point (Å), 40.0 kcal/mol above the start
C 2.230 -1.179 2.067
C 1.756 -0.550 0.810
C 0.640 -1.048 0.098
C 0.226 -0.239 -1.118
C -1.230 0.233 -0.985
C -1.445 1.552 -1.718
N -2.079 -0.862 -1.481
P -1.767 0.356 0.820
C -0.452 1.160 1.672
O 0.705 1.403 1.265
H 2.158 -0.460 2.884
H 3.280 -1.463 1.986
H 1.640 -2.058 2.323
H 2.344 0.253 0.393
H 0.575 -2.134 0.039
H 0.327 -0.812 -2.044
H 0.874 0.633 -1.187
H -2.489 1.862 -1.665
H -1.177 1.439 -2.773
H -0.826 2.340 -1.289
H -3.060 -0.644 -1.343
H -1.940 -0.967 -2.481
H -0.284 -0.880 0.862
H -0.678 1.306 2.743

Product (Å), +0.1 kcal/mol from the start
C 1.831 -1.038 2.257
C 1.605 -0.195 1.020
C 0.859 -0.953 -0.064
C 0.292 -0.028 -1.135
C -1.197 0.258 -0.950
C -1.625 1.400 -1.873
N -1.915 -0.995 -1.235
P -1.733 0.716 0.790
C -0.352 1.051 1.684
O 0.973 1.051 1.391
H 2.426 -0.497 2.991
H 2.348 -1.961 1.995
H 0.872 -1.303 2.706
H 2.561 0.147 0.621
H 1.564 -1.666 -0.493
H 0.405 -0.475 -2.128
H 0.844 0.913 -1.148
H -2.698 1.582 -1.800
H -1.394 1.138 -2.909
H -1.104 2.327 -1.628
H -2.907 -0.887 -1.053
H -1.823 -1.217 -2.221
H 0.049 -1.543 0.367
H -0.552 1.416 2.690

Changing bonds at start, saddle and product (Å; atoms numbered as listed): P8-H23 1.41, 1.93, 2.91; C2-O10 3.79, 2.26, 1.45; C3-H23 2.70, 1.21, 1.09


[C-]#[N+]/C=P\C=C/C → C#[N+][CH-]/P=C\C=C ([1,7] hydrogen shift)

Start (Å)
C -0.321 0.373 -1.557
C 0.765 -0.517 -1.057
C 0.762 -1.254 0.063
P -0.569 -1.453 1.264
C 0.342 2.228 1.113
N -0.221 1.257 1.463
C -0.860 0.102 1.831
H -1.233 0.278 -0.971
H -0.546 0.142 -2.597
H 0.001 1.416 -1.516
H 1.648 -0.580 -1.686
H 1.613 -1.899 0.248
H -1.628 0.240 2.582

Saddle point (Å), 33.8 kcal/mol above the start
C -0.209 0.410 -1.480
C 0.740 -0.517 -1.058
C 0.716 -1.343 0.075
P -0.312 -1.523 1.459
C 0.249 1.841 0.586
N -0.479 1.140 1.232
C -1.010 0.042 1.736
H -1.202 0.391 -1.046
H -0.129 0.798 -2.487
H 0.161 1.706 -0.611
H 1.601 -0.646 -1.704
H 1.460 -2.134 0.054
H -1.833 0.167 2.425

Product (Å), +27.3 kcal/mol from the start
C -0.227 0.141 -1.611
C 0.736 -0.656 -1.117
C 0.673 -1.477 0.079
P -0.192 -1.485 1.529
C 0.208 2.049 0.690
N -0.469 1.178 1.165
C -0.964 0.111 1.705
H -1.181 0.260 -1.116
H -0.090 0.631 -2.564
H 0.088 2.472 -0.304
H 1.638 -0.778 -1.706
H 1.317 -2.353 0.033
H -1.785 0.244 2.395

Changing bonds at start, saddle and product (Å; atoms numbered as listed): C1-H10 1.09, 1.60, 2.69; C5-H10 2.77, 1.21, 1.09


C=C[O-].N#C/C=C\N → C=CO.N#C[CH-]C=N (hydrogen transfer between molecules)

Start (Å)
C -0.305 0.367 1.740
C -0.696 -0.635 2.582
C -0.858 -1.988 2.201
N -1.008 -3.112 1.945
N -0.004 0.323 0.450
H -0.232 1.355 2.185
H -0.904 -0.390 3.612
H 0.035 -0.491 -0.187
H 0.274 1.162 -0.031
C 0.299 1.280 -2.551
C 0.943 0.071 -2.423
O 0.564 -0.980 -1.804
H -0.712 1.421 -2.186
H 0.757 2.066 -3.134
H 1.937 0.032 -2.913

Saddle point (Å), 1.6 kcal/mol above the start
C -0.339 0.475 1.826
C -1.041 -0.593 2.335
C -1.113 -1.880 1.758
N -1.217 -2.965 1.348
N 0.399 0.563 0.728
H -0.409 1.379 2.430
H -1.586 -0.450 3.255
H 0.641 -0.191 -0.202
H 0.791 1.479 0.584
C 0.307 1.054 -2.548
C 0.989 -0.099 -2.319
O 1.066 -0.804 -1.226
H -0.317 1.510 -1.791
H 0.358 1.507 -3.528
H 1.561 -0.504 -3.162

Product (Å), -1.0 kcal/mol from the start
C -0.459 0.541 1.861
C -1.169 -0.526 2.396
C -1.237 -1.805 1.811
N -1.321 -2.881 1.368
N 0.254 0.581 0.749
H -0.524 1.450 2.467
H -1.708 -0.380 3.319
H 0.773 -0.381 -0.462
H 0.662 1.502 0.638
C 0.449 1.011 -2.558
C 1.123 -0.135 -2.364
O 1.229 -0.850 -1.248
H -0.123 1.470 -1.766
H 0.470 1.469 -3.535
H 1.670 -0.582 -3.189

Changing bonds at start, saddle and product (Å; atoms numbered as listed): N5-H8 1.03, 1.22, 1.63; H8-O12 1.77, 1.27, 1.02